Calculated barriers (electronic energies, gas phase; from a machine-learned potential)

CC1=C(O)N=N[CH2:1][NH:2]1 → CC(/C(O)=N\N=[CH2:1])=[NH:2] (ring opening): broken C1–N2; Ea = 23.1 ± 0.6 kcal/mol

CC1=[C:1](O)N=N[CH2:2]N1 → CC1=[NH+][CH-:2]N=N[CH:1]1O (hydrogen shift): broken C2–H3; formed C1–H3; Ea = 32.1 ± 0.6 kcal/mol

CC1=C(O)N=[N:1]C[NH:2]1 → CC1=[N:2]C[NH:1]N=C1O ([1,5] hydrogen shift): broken N2–H3; formed N1–H3; Ea = 42.5 ± 0.6 kcal/mol

C[C:1]1=C(O)N=N[CH2:2]N1 → C[CH:1]1N[CH:2]=NN=C1O ([1,5] hydrogen shift): broken C2–H3; formed C1–H3; Ea = 43.5 ± 0.6 kcal/mol

OC1=C([CH3:1])NC[N:2]=N1 → OC1=N[NH:2]CNC1=[CH2:1] ([1,5] hydrogen shift): broken C1–H3; formed N2–H3; Ea = 57.6 ± 0.6 kcal/mol

* * *

C=C(C)[Si@](N)(C(N)=O)[C@@H]([NH2:1])[SH:2] → C=C(C)[Si@](N)(C(N)=O)[C@@H]([NH3+:1])[S-:2] ([1,3] hydrogen shift): broken S2–H3; formed N1–H3; Ea = 26.2 ± 0.8 kcal/mol

C=C(C)[Si@](N)(C([NH2:1])=[O:2])[C@@H](N)S → C=C(C)[Si@](N)(C(=[NH:1])[OH:2])[C@@H](N)S ([1,3] hydrogen shift): broken N1–H3; formed O2–H3; Ea = 44.0 ± 0.8 kcal/mol

* * *

BPC(C(C)N(C)[OH:2])=[CH2:1] → [BH2-]=[PH]=C(C(C)[N+](C)=[O:2])[CH3:1] ([1,5] hydrogen shift): broken O2–H3; formed C1–H3; Ea = 29.3 ± 0.6 kcal/mol

BPC(=[CH2:1])[CH:2](C)[N:3](O)[CH3:4] → BP/C([CH3:1])=[CH:2]/C.O[N:3]=[CH2:4] (fragmentation): broken C2–N3, C4–H5; formed C1–H5; Ea = 54.0 ± 0.7 kcal/mol

B[PH:1]C(C(C)N(C)O)=[CH2:2] → B/[P:1]=C(\C(C)N(C)O)[CH3:2] (rearrangement): broken P1–H3; formed C2–H3; Ea = 54.8 ± 0.7 kcal/mol

BPC(=C)C(C)[N:1]([CH3:2])[OH:3] → BPC(=C)C(C)[N:1]=[CH2:2].[OH2:3] (loss of water): broken N1–O3, C2–H4; formed O3–H4; Ea = 60.0 ± 0.6 kcal/mol

* * *

C=[C:2]([BH2:1])[CH:3](C)[F:4] → C=[C:2]=[CH:3]C.[BH2:1][F:4] (fragmentation): broken B1–C2, C3–F4; formed B1–F4; Ea = 25.1 ± 0.4 kcal/mol

BC(=C)[CH:1]([CH3:2])[F:3] → BC(=C)[CH:1]=[CH2:2].[FH:3] (loss of hydrogen fluoride): broken C1–F3, C2–H4; formed F3–H4; Ea = 60.3 ± 0.4 kcal/mol

BC(=[CH2:1])[CH:2](C)F → B/C([CH3:1])=[C:2](/C)F ([1,3] hydrogen shift): broken C2–H3; formed C1–H3; Ea = 75.2 ± 0.5 kcal/mol

* * *

C=C=NC1=N[C@@H:1]2CC[C@@H:2]2[CH2:3][O:4]1 → C=C=NC(/N=[CH:1]\CC[CH:2]=[CH2:3])=[O:4] (rearrangement): broken C1–C2, C3–O4; Ea = 39.1 ± 0.8 kcal/mol

C=C=N[C:1]1=N[C@@H]2CC[C@@H]2[CH2:2][O:3]1 → C=C=N/[CH:1]=N/[C@@H]1CC[C@@H]1[CH:2]=[O:3] (rearrangement): broken C1–O3, C2–H4; formed C1–H4; Ea = 91.3 ± 0.8 kcal/mol

C=C=NC1=N[C@H:1]2[C@@H](CO1)[CH2:3][CH2:2]2 → C=C=NC1=N[C:1](=[CH2:2])C([CH3:3])CO1 (rearrangement): broken C1–H4, C2–C3; formed C3–H4; Ea = 101.1 ± 2.1 kcal/mol

* * *

CC1=C(CF)[CH2:1][NH:2][NH:3][S:4]1 → CC(C(CF)=[CH2:1])=[S:4].[NH:2]=[NH:3] (retro-[4+2] cycloaddition): broken C1–N2, N3–S4; Ea = 30.4 ± 0.7 kcal/mol

CC1=[C:1](CF)C[NH:2][NH:3][S:4]1 → CC([CH:1](CF)C[N:2]=[NH:3])=[S:4] (rearrangement): broken N2–H5, N3–S4; formed C1–H5; Ea = 46.8 ± 0.7 kcal/mol

C1NNSC([CH3:1])=C1[CH2:2][F:3] → C1NNSC(=[CH2:1])C1=[CH2:2].[FH:3] (loss of hydrogen fluoride): broken C1–H4, C2–F3; formed F3–H4; Ea = 52.9 ± 0.7 kcal/mol

CC1=C(CF)[CH2:1][NH:2][NH:3]S1 → C/C(S[NH2:3])=C(\CF)[CH:1]=[NH:2] (rearrangement): broken C1–H4, N2–N3; formed N3–H4; Ea = 60.4 ± 2.1 kcal/mol